Computed reactions and their energies (electronic energies, gas phase; reactants and products apart; closed-shell steps only)

CCC(C)([SH:1])/[N:2]=C\O → CCC(C)([S-:1])/[NH+:2]=C\O ([1,3] hydrogen shift): broken S1–H3; formed N2–H3; ΔE = +118 ± 2 kJ/mol

C[CH2:1][C:2](C)(/N=C\O)[SH:3] → C[C:2](/N=C\O)=[S:3].C[CH3:1] (loss of ethane): broken C1–C2, S3–H4; formed C1–H4; ΔE = +42 ± 2 kJ/mol

CC[C:1](/N=C\O)([CH3:2])[SH:3] → CC[C:1](/N=C\O)=[S:3].[CH4:2] (loss of methane): broken C1–C2, S3–H4; formed C2–H4; ΔE = +32 ± 2 kJ/mol

CC(C)(C)C([CH:1](C)[O:2][NH2:3])=[S:4] → CC(C)(C)/C(=[CH:1]/C)[SH:4].[O:2]=[NH:3] (fragmentation): broken C1–O2, N3–H5; formed S4–H5; ΔE = +116 ± 3 kJ/mol

CC(O[NH2:1])C(C(C)(C)C)=[S:2] → CC(O[NH-:1])C(C(C)(C)C)=[SH+:2] ([1,5] hydrogen shift): broken N1–H3; formed S2–H3; ΔE = +204 ± 9 kJ/mol

CC(C)(C)C(=S)[CH:1](C)[O:2][NH2:3] → CC(C)(C)C(=S)[C:1](C)=[O:2].[NH3:3] (loss of ammonia): broken C1–H4, O2–N3; formed N3–H4; ΔE = -148 ± 3 kJ/mol

CC(C)(C)C([CH:1](C)ON)=[S:2] → CC(C)(C)/C(=[C:1](/C)ON)[SH:2] ([1,3] hydrogen shift): broken C1–H3; formed S2–H3; ΔE = +24 ± 3 kJ/mol

CC(C)(C)[C:4](=S)[CH:1](C)[O:2][NH2:3] → CC(C)(C)[C:4](=S)[NH2:3].C[CH:1]=[O:2] (loss of acetaldehyde): broken C1–C4, O2–N3; formed N3–C4; ΔE = -170 ± 3 kJ/mol

C[C:1]1([O:2][NH2:3])C=[C:4]1[OH:5] → C[C:1](C=[C:4]=[O:5])=[O:2].[NH3:3] (loss of ammonia): broken C1–C4, O2–N3, O5–H6; formed N3–H6; ΔE = -331 ± 2 kJ/mol

C[C:1]1([O:2]N)C=C1[OH:3] → C[C:1]1=CC1=[O:3].N[OH:2] (fragmentation): broken C1–O2, O3–H4; formed O2–H4; ΔE = -1 ± 2 kJ/mol

C[C:1]1([O:2][NH2:3])C(O)=[CH:4]1 → C[C:1]1=C(O)[CH2:4]1.[O:2]=[NH:3] (fragmentation): broken C1–O2, N3–H5; formed C4–H5; ΔE = +122 ± 2 kJ/mol

C[C:1]1([O:2][NH2:3])C=[C:4]1O → C[C:1]1=C[CH:4]1O.[O:2]=[NH:3] (fragmentation): broken C1–O2, N3–H5; formed C4–H5; ΔE = +109 ± 2 kJ/mol

C=C[C@:1]([C@H](C)F)([CH3:2])[F:3] → C=C[C:1](C(C)F)=[CH2:2].[FH:3] (loss of hydrogen fluoride): broken C1–F3, C2–H4; formed F3–H4; ΔE = +59 ± 2 kJ/mol

C[C@:2](F)(C=[CH2:1])[C@@H:3](F)[CH3:4] → C/[C:2](F)=C/[CH3:1].F[CH:3]=[CH2:4] (fragmentation): broken C2–C3, C4–H5; formed C1–H5; ΔE = +109 ± 2 kJ/mol

C=C[C@](C)(F)[C@H:1]([CH3:2])[F:3] → C=CC(C)(F)[CH:1]=[CH2:2].[FH:3] (loss of hydrogen fluoride): broken C1–F3, C2–H4; formed F3–H4; ΔE = +74 ± 2 kJ/mol

C=C[C@:1](C)([F:2])[C@H:3](C)F → C=C/[C:1](C)=[C:3](\C)F.[FH:2] (loss of hydrogen fluoride): broken C1–F2, C3–H4; formed F2–H4; ΔE = +44 ± 2 kJ/mol

C[C@@](F)([C@@H](F)[CH3:3])[CH:2]=[CH2:1] → C[C@@]1(F)[C@@H](F)[CH2:3][C@@H:2]1[CH3:1] (rearrangement): broken C3–H4; formed C1–H4, C2–C3; ΔE = +3 ± 2 kJ/mol

C[C@@](F)([C@@H](F)[CH3:3])[CH:2]=[CH2:1] → C[C@@]1(F)[C@@H](F)[CH2:3][CH2:1][CH2:2]1 (rearrangement): broken C3–H4; formed C1–C3, C2–H4; ΔE = -71 ± 2 kJ/mol

CB(N)C[CH:1](/C=C\[OH:3])[F:2] → CB(N)C/[CH:1]=C/C=[O:3].[FH:2] (loss of hydrogen fluoride): broken C1–F2, O3–H4; formed F2–H4; ΔE = +10 ± 3 kJ/mol

CB(N)[CH2:1][CH:2](/C=C\O)[F:3] → CB(N)/[CH:1]=[CH:2]/C=C\O.[FH:3] (loss of hydrogen fluoride): broken C1–H4, C2–F3; formed F3–H4; ΔE = +36 ± 3 kJ/mol

CB(N)CC(F)/[CH:1]=C\[OH:2] → CB(N)CC(F)[CH2:1]C=[O:2] ([1,3] hydrogen shift): broken O2–H3; formed C1–H3; ΔE = -26 ± 3 kJ/mol

CB(CC(F)/[CH:2]=[CH:3]\O)[NH2:1] → CB1C[C@H](F)[CH2:2][C@H:3](O)[NH:1]1 (rearrangement): broken N1–H4; formed N1–C3, C2–H4; ΔE = -73 ± 3 kJ/mol

CB(N)[CH2:1][CH:2](F)/C=C\[OH:3] → CB(N)[CH3:1].F/[CH:2]=C\C=[O:3] (fragmentation): broken C1–C2, O3–H4; formed C1–H4; ΔE = +74 ± 3 kJ/mol

CB(CC(F)/[CH:2]=[CH:3]\O)[NH2:1] → CB1C[C@@H](F)[CH2:2][C@H:3](O)[NH:1]1 (rearrangement): broken N1–H4; formed N1–C3, C2–H4; ΔE = -67 ± 3 kJ/mol

FC(Cl)C1=C[CH2:1][NH:2]1 → FC(Cl)C(C=[CH2:1])=[NH:2] (ring opening): broken C1–N2; ΔE = -77 ± 2 kJ/mol

F[CH:1](C1=[CH:3]CN1)[Cl:2] → F/[CH:1]=C1\NC[CH:3]1[Cl:2] ([1,3] shift of a group): broken C1–Cl2; formed Cl2–C3; ΔE = -12 ± 2 kJ/mol

Cl[CH:2](C1=C[CH2:3]N1)[F:1] → Cl/[CH:2]=C1\C=[CH:3]N1.[FH:1] (loss of hydrogen fluoride): broken F1–C2, C3–H4; formed F1–H4; ΔE = +56 ± 2 kJ/mol

F[CH:1]([Cl:2])[C:3]1=CC[NH:4]1 → F[CH:1]1[C:3]([Cl:2])=CC[NH:4]1 (rearrangement): broken C1–Cl2, C3–N4; formed C1–N4, Cl2–C3; ΔE = -124 ± 2 kJ/mol

C[O:1][C@@H:2]([C@H]1SCC[C@@H]1O)[NH2:3] → C[OH:1].O[C@H]1CCS[C@@H]1[CH:2]=[NH:3] (loss of methanol): broken O1–C2, N3–H4; formed O1–H4; ΔE = +68 ± 3 kJ/mol

CO[C@H](N)[C@H]1SC[CH2:1][C@@H:2]1[OH:3] → CO[C@H](N)[C@H]1SC[CH:1]=[CH:2]1.[OH2:3] (loss of water): broken C1–H4, C2–O3; formed O3–H4; ΔE = +52 ± 3 kJ/mol

CO[C@H:1](N)[C@@H:2]1[C@@H](O)CC[S:3]1 → CO/[C:1](N)=[CH:2]\C(O)CC[SH:3] (rearrangement): broken C1–H4, C2–S3; formed S3–H4; ΔE = +68 ± 3 kJ/mol

CO[C@H](N)[C@H:1]1SCC[C@@H:2]1[OH:3] → COC(N)[CH2:1]SCC[CH:2]=[O:3] (rearrangement): broken C1–C2, O3–H4; formed C1–H4; ΔE = +50 ± 3 kJ/mol

CO[C@H](N)[C@H]1SC[CH2:1][C@@H:2]1[OH:3] → CO[C@H](N)[C@@H](SC[CH3:1])[CH:2]=[O:3] (rearrangement): broken C1–C2, O3–H4; formed C1–H4; ΔE = +47 ± 3 kJ/mol

CC[C@@:1]1(C(N=C=O)=[O:2])C[C@@H:3]1[CH3:4] → CC/[C:1](C[CH:3]=[CH2:4])=C(/N=C=O)[OH:2] (rearrangement): broken C1–C3, C4–H5; formed O2–H5; ΔE = +60 ± 3 kJ/mol

C/[N:1]=[CH:2]/B(O)S[NH:3]C → C[NH:1][CH:2]1B(O)S[N:3]1C (rearrangement): broken N3–H4; formed N1–H4, C2–N3; ΔE = +28 ± 2 kJ/mol

C/N=C/B(O)[S:1][NH:2][CH3:3] → C/N=C/B(O)[SH:1].[NH:2]=[CH2:3] (fragmentation): broken S1–N2, N2–H4, C3–H5; formed S1–H4, N2–H5; ΔE = +20 ± 2 kJ/mol

C[C@@H:1]1N[O:2][C@@H:3](Cl)[O:4]1 → C/[CH:1]=[NH+]\[O-:2].Cl[CH:3]=[O:4] (retro-[3+2] cycloaddition): broken C1–O4, O2–C3; ΔE = +83 ± 2 kJ/mol

CCO/[CH:3]=C/[NH2:4].CO/[CH:1]=[CH:2]/CP → CCO[C@@H:3](C=[NH:4])[C@H:1](OC)[CH2:2]CP (addition): broken N4–H5; formed C1–C3, C2–H5; ΔE = -107 ± 4 kJ/mol

CCO/[CH:3]=C/[NH2:4].CO/[CH:1]=[CH:2]/CP → CCO[C@@H:3](C=[NH:4])[C@@H:2](CP)[CH2:1]OC (addition): broken N4–H5; formed C1–H5, C2–C3; ΔE = -103 ± 4 kJ/mol

NC1CCP1[O:1][CH2:2][SH:3] → NC1CCP1[OH:1].[CH2:2]=[S:3] (fragmentation): broken O1–C2, S3–H4; formed O1–H4; ΔE = +67 ± 2 kJ/mol

NC1[CH2:1][CH2:2][P:3]1OCS → NC([CH:1]=[CH2:2])[PH:3]OCS (rearrangement): broken C1–H4, C2–P3; formed P3–H4; ΔE = +40 ± 2 kJ/mol

SCOP1C[CH2:3][CH:2]1[NH2:1] → SCOP(C[CH3:3])[CH:2]=[NH:1] (rearrangement): broken N1–H4, C2–C3; formed C3–H4; ΔE = -2 ± 2 kJ/mol